Computed reactions, easiest found (electronic energies, gas phase; reactants and products apart; closed-shell steps only; from a machine-learned potential)

From COC(=O)/C=C/F.P

| product | barrier (kJ/mol) | reaction energy (kJ/mol) |
|---|---|---|
| COC(=O)CC(F)P | 208 ± 2 | -95 ± 2 |
| COC(/C=C/F)OP | 291 ± 2 | +17 ± 2 |
| COC(=O)/C=C/P.F | 326 ± 2 | -55 ± 2 |

* * *

From COC(=O)/C=C\CC(C)=O.P

| product | barrier (kJ/mol) | reaction energy (kJ/mol) |
|---|---|---|
| COC(=O)CC(P)CC(C)=O | 204 ± 3 | -95 ± 3 |

* * *

From COC(=O)/C=C\C#N.P

| product | barrier (kJ/mol) | reaction energy (kJ/mol) |
|---|---|---|
| COC(=O)/C=C\C(=N)P | 203 ± 9 | -21 ± 3 |

* * *

From COC(=O)/C=C\CN.P

| product | barrier (kJ/mol) | reaction energy (kJ/mol) |
|---|---|---|
| COC(=O)CC(P)CN | 211 ± 3 | -101 ± 3 |
| COC(O)(P)/C=C\CN | 228 ± 3 | +41 ± 3 |
| COC(=O)/C=C\CNP.[H][H] | 266 ± 3 | +34 ± 3 |
| CO/C(O)=C\C(P)CN | 294 ± 3 | +16 ± 3 |

* * *

From COC(=O)/C=C\F.P

| product | barrier (kJ/mol) | reaction energy (kJ/mol) |
|---|---|---|
| COC(=O)CC(F)P | 209 ± 2 | -107 ± 2 |

* * *

From COC(=O)/C=C/C1CCC1.P

| product | barrier (kJ/mol) | reaction energy (kJ/mol) |
|---|---|---|
| COC(=O)C(P)CC1CCC1 | 192 ± 9 | -93 ± 3 |
| COC(=O)CC(P)C1CCC1 | 193 ± 3 | -93 ± 3 |
| CO.O=C(P)/C=C/C1CCC1 | 256 ± 3 | +62 ± 3 |
| COC(/C=C/C1CCC1)OP | 287 ± 3 | +18 ± 3 |

* * *

From COC(=O)/C=C/CC(C)=O.P

| product | barrier (kJ/mol) | reaction energy (kJ/mol) |
|---|---|---|
| COC(=O)CC(P)CC(C)=O | 165 ± 3 | -96 ± 3 |

* * *

From COC(=O)/C=C/CCO.P

| product | barrier (kJ/mol) | reaction energy (kJ/mol) |
|---|---|---|
| COC(O)(P)/C=C/CCO | 225 ± 3 | +33 ± 3 |
| CO/C(O)=C\C(P)CCO | 259 ± 3 | +24 ± 3 |
| CO.O=C(P)/C=C/CCO | 274 ± 3 | +61 ± 3 |
| COC(/C=C/CCO)OP | 307 ± 3 | +6 ± 3 |
| COP.O=C/C=C/CCO | 323 ± 3 | +39 ± 3 |

* * *

From COC(=O)/C=C/C(F)(F)F.c1ccncc1

| product | barrier (kJ/mol) | reaction energy (kJ/mol) |
|---|---|---|
| COC(=O)[C@H]1[C@H]2C=C[C@H](N=C2)[C@@H]1C(F)(F)F | 115 ± 5 | -27 ± 5 |
| CO/C(O)=C/C(c1ccccn1)C(F)(F)F | 219 ± 5 | -4 ± 5 |
| CO[C@]1(/C=C/C(F)(F)F)O[C@H]2C=C[C@@H]1N=C2 | 229 ± 5 | +150 ± 5 |
| COC(=O)/C=C(\C1C=CCC=N1)C(F)(F)F | 268 ± 5 | +46 ± 5 |
| COC1(/C=C/C(F)(F)F)OC2C=CN1C=C2 | 270 ± 5 | +209 ± 5 |
| O=C(/C=C/C(F)(F)F)OCC1C=CCC=N1 | 316 ± 5 | +34 ± 5 |

* * *

From COC(=O)/C=C\C(F)F.c1ccncc1

| product | barrier (kJ/mol) | reaction energy (kJ/mol) |
|---|---|---|
| COC(=O)[C@H]1[C@@H]2C=C[C@@H](N=C2)[C@H]1C(F)F | 147 ± 4 | -29 ± 4 |

* * *

From COC(=O)/C=C\Cl.c1ccncc1

| product | barrier (kJ/mol) | reaction energy (kJ/mol) |
|---|---|---|
| COC(=O)[C@H]1[C@@H](Cl)[C@@H]2C=C[C@H]1N=C2 | 132 ± 4 | -16 ± 4 |

* * *

From COC(=O)/C=C/C(C)C.c1ccncc1

| product | barrier (kJ/mol) | reaction energy (kJ/mol) |
|---|---|---|
| CO/C(O)=C\C(c1ccncc1)C(C)C | 364 ± 5 | +19 ± 4 |